Easiest reactions found, calculated (gas phase, no zero-point energy; products apart; machine-learned potential, ±0.7 kcal/mol)

# C/C=N/C(=C\O)C(S)OC

| product | barrier (kcal/mol) | reaction energy (kcal/mol) |
|---|---|---|
| CC/N=C(\C=O)C(S)OC | 40.3 | 5.2 |
| C/C=N/[C@@]1(CO)S[C@H]1OC | 56.8 | 0.7 |
| C/C=N/C(C=O)=C/OC.S | 58.0 | 14.2 |